Addition, calculated reaction energy and barrier (gas phase, electronic energies; relative to separate molecules; closed-shell steps only; from a machine-learned potential)

(reaction energy, barrier; kcal/mol)
C#C/C=C/C=O.NO | C#CC(/C=C\O)NO | -9.9 ± 0.6 | 18.2 ± 0.6
N.O=C/C=C/C1CCC1 | NC(/C=C\O)C1CCC1 | -7.9 ± 0.6 | 19.8 ± 0.6
C#[N+][O-].O=C/C=C/CCO | O=C/C=C/CCO/C=N\O | -26.7 ± 0.7 | 27.1 ± 0.7
C#C[C@@H]1S[C@H]1O.C=C=C(Br)OCl | C=C[C@](Br)(C=C=C1S[C@H]1O)OCl | -38.1 ± 0.8 | 36.8 ± 0.8
CC(=O)O.O=C/C=C\C1CCC1 | C=C(O)OC(O)/C=C\C1CCC1 | +20.0 ± 0.5 | 42.7 ± 0.5
C=C/C=C/C=O.C=CO | C=COC(C=C)CC=O | -9.6 ± 0.4 | 48.8 ± 0.4
C1=CCC=C1.N#CCCN | N#C[C@@H](CN)[C@H]1C=CCC1 | -19.4 ± 0.7 | 49.0 ± 2.1
CC#CCN.P | C/C(P)=C\CN | -33.6 ± 0.4 | 51.3 ± 0.4
CCO.N/C=C\C=O | NC(/C=C\O)CCO | +1.9 ± 0.6 | 61.0 ± 0.6
C=CCN.CP(C)C | CP(C)CCCCN | -22.3 ± 0.6 | 90.4 ± 0.6